Loss of formic acid, calculated reaction energy (electronic energies, gas phase; products apart; closed-shell steps only; ±0.5 kcal/mol)

reaction energy in kcal/mol
CC[C@@]1(OC=O)C[Si@@H]1N → CCC1=C[SiH]1N.O=CO: +14.5
OCOC/C=N\F → C=CNF.O=CO: +0.6
N=COC=O → O=CO.[C-]#[NH+]: +18.5
C=C=C(N)OCO → CC#CN.O=CO: -7.2
CC(OCO)C(C)(C)Cl → CCC(C)(C)Cl.O=CO: -9.8